[1,5] hydrogen shift, calculated barrier and reaction energy (gas phase, electronic energies; closed-shell steps only; ±0.5 kcal/mol)

(barrier, reaction energy; kcal/mol)
- CC1=C(O)C=CCC1C → C[C@@H]1C(O)=CC=C[C@@H]1C: 44.5, -0.3
- CCCC1C=CC(N)=C1 → CCCC1=CC=C(N)C1: 33.2, -1.7
- C/N=C\N=C\ON → C=N/C=N\CON: 38.6, 12.0
- O=C/C=C(/Br)C(=O)F → O=C=C/C(Br)=C(\O)F: 50.9, 16.8
- C#C/C(Cl)=C(/CO)COC → C=C=C(Cl)/C(=C/OC)CO: 46.0, -3.6
- C=C1C=C(C)CCC1C → CC1=CCC(C)C(C)=C1: 69.6, 0.3